Easiest reactions found, calculated (gas phase, electronic energies; products apart; closed-shell steps only; from a machine-learned potential, ±3 kJ/mol)

reaction, barrier, reaction energy (kJ/mol)
CB1[C@H](C)[C@H](S)OP1Cl >> CB(Cl)P1O[C@@H](S)[C@H]1C  139  +28
CB1[C@H](C)[C@H](S)OP1Cl >> C[BH-]1C(C)C(=[SH+])OP1Cl  153  +76
CB1[C@H](C)[C@H](S)OP1Cl >> CB(C(C)C=S)P(O)Cl  187  +35
CB1[C@H](C)[C@H](S)OP1Cl >> C[B-]1=C(C)C(S)[OH+]P1Cl  277  +179
C/N=C(\OC)C(C)=O >> C.C=NC(=O)C(C)=O  291  +15
C=NN(CC=O)/C(=C/S)SO >> C=NN(CC=O)C(=S)C=S.O  138  -21
C=NN(CC=O)/C(=C/S)SO >> C#N.O=CC/N=C(/CS)SO  162  -76
C=NN(CC=O)/C(=C/S)SO >> OS/C(=C\S)N1C=COCN1  240  -4
C=NN(CC=O)/C(=C/S)SO >> C/N=N/C(=C/S)SO.C=C=O  277  +55
C=NN(CC=O)/C(=C/S)SO >> C=NN(/C=C/O)/C(=C/S)SO  306  +53